Lowest calculated barriers found (gas phase, no zero-point energy; reactants and products apart; machine-learned potential)

Start: CC(=N)CO.CCN=C=C=O
* CC[NH+]=C=C([O-])OCC(C)=N, Ea = 9.0 ± 0.8 kcal/mol, ΔE = -32.7 ± 0.8 kcal/mol
* CC/N=C/C(=O)OCC(C)=N, Ea = 26.3 ± 0.8 kcal/mol, ΔE = -60.0 ± 0.8 kcal/mol
* CC[NH+]=C=C([O-])C(O)C(C)=N, Ea = 28.0 ± 0.8 kcal/mol, ΔE = -28.0 ± 0.8 kcal/mol
* CCN=C=C(O)OCC(C)=N, Ea = 32.6 ± 0.8 kcal/mol, ΔE = -19.3 ± 0.8 kcal/mol


Start: CCO/C(CC1=NC1)=N/C=S
* CCOC(=C\C1=NC1)/N=C\S, Ea = 24.9 ± 0.8 kcal/mol, ΔE = 9.5 ± 0.8 kcal/mol
* CCOC(=C/C1=NC1)/N=C\S, Ea = 26.0 ± 0.8 kcal/mol, ΔE = 7.2 ± 0.8 kcal/mol
* C=C(/N=C\SC1=NC1)OCC, Ea = 36.1 ± 0.8 kcal/mol, ΔE = 16.5 ± 0.8 kcal/mol
* CCO[C@H]1N=CS[C@H]1C1=NC1, Ea = 66.5 ± 0.8 kcal/mol, ΔE = -3.3 ± 0.8 kcal/mol
* C=C.O/C(CC1=NC1)=N/C=S, Ea = 69.4 ± 0.8 kcal/mol, ΔE = 21.1 ± 0.8 kcal/mol


Start: OC[C@H]1C(=S)[C@H]1F
* C=O.FC1C=C1S, Ea = 41.3 ± 0.5 kcal/mol, ΔE = 23.3 ± 0.5 kcal/mol
* C=CC(F)C(O)=S, Ea = 42.5 ± 0.5 kcal/mol, ΔE = -34.8 ± 0.5 kcal/mol
* O/C=C\C(F)C=S, Ea = 43.1 ± 0.5 kcal/mol, ΔE = -23.4 ± 0.5 kcal/mol
* F[C@H]1[C@H]2CO[C@@]12S, Ea = 44.5 ± 0.6 kcal/mol, ΔE = 3.1 ± 0.5 kcal/mol
* OC/C=C(\F)C=S, Ea = 61.9 ± 0.6 kcal/mol, ΔE = -23.2 ± 0.5 kcal/mol


Start: NC([SiH3])=C=C=C=S
* NC(=[SiH2])C=C=C=S, Ea = 37.9 ± 0.6 kcal/mol, ΔE = 5.2 ± 2.1 kcal/mol
* NC1=C(C#CS)[SiH2]1, Ea = 48.4 ± 0.5 kcal/mol, ΔE = 3.8 ± 0.6 kcal/mol
* NC(=[SiH2])C#CC=S, Ea = 49.2 ± 0.5 kcal/mol, ΔE = 13.8 ± 0.6 kcal/mol
* N=C([SiH3])C=C=C=S, Ea = 55.7 ± 2.1 kcal/mol, ΔE = -4.7 ± 0.5 kcal/mol
* N=C([SiH3])C#CC=S, Ea = 55.9 ± 0.5 kcal/mol, ΔE = 1.0 ± 0.5 kcal/mol
* N=C([SiH3])C1=CC1=S, Ea = 61.7 ± 2.1 kcal/mol, ΔE = 7.0 ± 0.5 kcal/mol